Computed reactant, transition state and product (electronic energies, gas phase; ±4 kJ/mol)

CC(=O)[O-].N#CCC1=CC(=O)OC1=O → CC(=O)OC1C(=O)OC([O-])=C1CC#N (addition)

Reactant (Å):
O -3.262 0.254 1.146
C -2.131 -0.049 1.395
O -1.821 -1.161 2.149
C -0.429 -1.241 2.244
O 0.093 -2.079 2.908
C 0.141 -0.124 1.461
C -0.874 0.612 0.998
C -0.825 1.789 0.082
C -0.718 3.061 0.800
N -0.631 4.069 1.360
H 1.196 0.019 1.324
H 0.048 1.643 -0.567
H -1.729 1.820 -0.524
C 1.845 -1.580 -2.591
C 1.323 -0.930 -1.305
O 1.445 0.320 -1.205
O 0.827 -1.713 -0.459
H 2.173 -0.831 -3.308
H 2.677 -2.239 -2.343
H 1.061 -2.199 -3.029

Transition state (Å), 22 kJ/mol above it:
O -3.225 0.216 1.084
C -2.057 -0.066 1.202
O -1.710 -1.264 1.916
C -0.355 -1.338 1.963
O 0.228 -2.151 2.623
C 0.220 -0.256 1.087
C -0.861 0.573 0.794
C -0.860 1.851 0.018
C -0.855 3.058 0.859
N -0.843 4.017 1.508
H 1.221 0.088 1.297
H 0.020 1.884 -0.623
H -1.750 1.907 -0.614
C 1.784 -1.678 -2.300
C 1.383 -0.748 -1.170
O 1.707 0.435 -1.180
O 0.703 -1.349 -0.245
H 2.161 -1.101 -3.139
H 2.564 -2.350 -1.942
H 0.937 -2.288 -2.602

Product (Å), at 9 kJ/mol:
O -3.466 0.064 1.020
C -2.277 -0.182 1.050
O -1.867 -1.358 1.860
C -0.537 -1.434 1.851
O 0.095 -2.250 2.472
C 0.047 -0.360 0.933
C -1.131 0.386 0.524
C -1.169 1.667 -0.243
C -0.591 2.809 0.489
N -0.138 3.703 1.067
H 0.858 0.190 1.410
H -0.642 1.609 -1.197
H -2.214 1.906 -0.449
C 2.214 -1.412 -1.920
C 1.569 -0.498 -0.910
O 1.818 0.682 -0.816
O 0.717 -1.164 -0.145
H 2.751 -0.818 -2.653
H 2.909 -2.073 -1.405
H 1.462 -2.031 -2.403

Changing bonds at start, saddle and product (Å; atoms numbered as listed): C6–O17 2.59, 1.79, 1.50